Computed reactions, easiest found (gas phase, electronic energies; reactants and products apart; closed-shell steps only; from a machine-learned potential)

**CN(C)/C=C/S.Cl**
- CN(C)C(Cl)CS: ΔE -20 ± 1 kcal/mol; activation energy 6 ± 1 kcal/mol
- CN(C)CC(S)Cl: ΔE -11 ± 1 kcal/mol; activation energy 40 ± 1 kcal/mol
- CN(C)/C=C/Cl.S: ΔE 5 ± 1 kcal/mol; activation energy 70 ± 1 kcal/mol

* * *

**B1NO1.CC#CC**
- CC1=C(C)NOB1: ΔE -64 ± 1 kcal/mol; activation energy 12 ± 1 kcal/mol
- C=C=C(C)[BH-]1N[OH+]1: ΔE -3 ± 1 kcal/mol; activation energy 18 ± 1 kcal/mol
- C/C=C(\C)B1NO1: ΔE -45 ± 1 kcal/mol; activation energy 21 ± 1 kcal/mol

* * *

**C/C(O)=C(C)/C(=N/O)ON**
- CC(=O)/C(C)=C(\NO)ON: ΔE 2 ± 1 kcal/mol; activation energy 9 ± 1 kcal/mol
- CC(=O)C(C)=C=NO.NO: ΔE 26 ± 1 kcal/mol; activation energy 40 ± 1 kcal/mol
- C=C(O)C(C)=C=NO.NO: ΔE 40 ± 1 kcal/mol; activation energy 93 ± 1 kcal/mol

* * *

**CN(C)/C=C/CCO.F**
- CN(C)C(F)CCCO: ΔE -14 ± 1 kcal/mol; activation energy 24 ± 1 kcal/mol
- CN(C)CC(F)CCO: ΔE -8 ± 1 kcal/mol; activation energy 48 ± 1 kcal/mol

* * *

**CP(C)C.O=C=Cc1cccs1**
- C=P(C)(C)C(C=O)c1cccs1: ΔE 4 ± 1 kcal/mol; activation energy 55 ± 2 kcal/mol
- CP(C)CC(=O)/C=C1\CC=CS1: ΔE -15 ± 1 kcal/mol; activation energy 60 ± 1 kcal/mol
- CP(C)CC(=O)Cc1cccs1: ΔE -27 ± 1 kcal/mol; activation energy 63 ± 1 kcal/mol
- CP(C)C[C@@H]1C=C[C@@H](C=C=O)S1: ΔE 0 ± 1 kcal/mol; activation energy 74 ± 1 kcal/mol

* * *

**CO[C@@]12CN1CO[C@@H]2N**
- COC1(C=N)CN1CO: ΔE 10 ± 1 kcal/mol; activation energy 57 ± 1 kcal/mol
- COC1CN1COC=N: ΔE 11 ± 1 kcal/mol; activation energy 100 ± 1 kcal/mol

* * *

**C=CO.Nc1ccc(C=C=O)cc1**
- C=COC(=O)Cc1ccc(N)cc1: ΔE -34 ± 1 kcal/mol; activation energy 38 ± 1 kcal/mol

* * *

**CC(=O)O.CP(C)C=C=O**
- CC(=O)OC(=O)CP(C)C: ΔE -21 ± 1 kcal/mol; activation energy 15 ± 1 kcal/mol
- CC(=O)C(C(=O)O)P(C)C: ΔE -20 ± 1 kcal/mol; activation energy 43 ± 1 kcal/mol
- C=C(O)OC(=O)CP(C)C: ΔE -3 ± 1 kcal/mol; activation energy 44 ± 1 kcal/mol
- CP(C)C#COC(C)(O)O: ΔE 32 ± 1 kcal/mol; activation energy 45 ± 1 kcal/mol
- CC(=O)O/C(O)=C/P(C)C: ΔE -3 ± 1 kcal/mol; activation energy 47 ± 1 kcal/mol

* * *

**O=C=CCF.c1ccncc1**
- [O-]/C(=C/CF)[n+]1ccccc1: ΔE -1 ± 1 kcal/mol; activation energy 0 ± 1 kcal/mol
- O=C1[C@@H]2C=C[C@@H](C=N2)[C@@H]1CF: ΔE -9 ± 1 kcal/mol; activation energy 40 ± 1 kcal/mol
- O=C1C(CF)C2C=CN1C=C2: ΔE 7 ± 1 kcal/mol; activation energy 49 ± 1 kcal/mol
- O=C(/C=C/F)C1C=CC=NC1: ΔE 4 ± 1 kcal/mol; activation energy 54 ± 1 kcal/mol
- O=C(/C=C/F)C1C=NC=CC1: ΔE 5 ± 1 kcal/mol; activation energy 58 ± 1 kcal/mol
- O=C=C[C@@H](F)[C@H]1C=CCN=C1: ΔE 8 ± 1 kcal/mol; activation energy 72 ± 1 kcal/mol

* * *

**CNC.O=C=CB(O)O**
- CN(C)/C(O)=C/B(O)O: ΔE -21 ± 1 kcal/mol; activation energy 21 ± 1 kcal/mol

* * *

**NNCC(=O)C1CCNC=N1**
- NNC[C@@]1(O)[C@@H]2CCN=CN21: ΔE 25 ± 1 kcal/mol; activation energy 50 ± 1 kcal/mol
- NN/C=C(\O)C1CCNC=N1: ΔE 8 ± 1 kcal/mol; activation energy 51 ± 1 kcal/mol
- C=C.N=C/N=C/C(=O)CNN: ΔE 45 ± 1 kcal/mol; activation energy 65 ± 1 kcal/mol
- NNC[C@@]1(O)[C@@H]2CCN1C=N2: ΔE 20 ± 1 kcal/mol; activation energy 74 ± 1 kcal/mol
- C=NC(CC=N)C(=O)CNN: ΔE 28 ± 1 kcal/mol; activation energy 102 ± 1 kcal/mol

* * *

**CN(C)/C=C/Br.CN(C)C**
- CN(C)CC(Br)[CH-][NH+](C)C: ΔE 33 ± 1 kcal/mol; activation energy 74 ± 1 kcal/mol
- CN(C)CC([CH-]Br)[NH+](C)C: ΔE 35 ± 1 kcal/mol; activation energy 80 ± 1 kcal/mol